Calculated reaction path (electronic energies, gas phase; ±2 kJ/mol)

C=CC(=C)/C(N)=N/C → C/N=C(\N)C1=CCC1 (ring closure (ring of 4))

Reactant (Å):
C 2.54 -0.15 1.65
C 1.68 -0.40 0.66
C 0.22 -0.37 0.83
C -0.37 -0.73 1.98
C -0.57 0.08 -0.35
N -1.94 -0.09 -0.28
N 0.06 0.63 -1.31
C -0.74 1.09 -2.44
H 2.21 0.14 2.63
H 3.61 -0.20 1.47
H 2.04 -0.61 -0.34
H -1.44 -0.63 2.14
H 0.22 -1.10 2.81
H -2.27 -0.87 0.27
H -2.44 0.02 -1.14
H -1.31 0.27 -2.89
H -1.44 1.87 -2.14
H -0.08 1.50 -3.20

Transition state (Å), 177 kJ/mol above it:
C 2.16 -0.19 1.95
C 1.80 -0.26 0.57
C 0.43 -0.28 0.58
C 0.10 -0.72 1.91
C -0.49 0.14 -0.48
N -1.83 -0.10 -0.22
N -0.02 0.71 -1.53
C -0.98 1.05 -2.56
H 1.82 0.65 2.52
H 3.04 -0.69 2.35
H 2.47 -0.37 -0.27
H -0.76 -0.32 2.45
H 0.43 -1.69 2.22
H -2.03 -0.85 0.42
H -2.46 -0.05 -1.00
H -1.54 0.18 -2.91
H -1.71 1.79 -2.21
H -0.46 1.47 -3.41

Product (Å), at 32 kJ/mol:
C 1.88 -0.25 2.09
C 1.84 0.15 0.64
C 0.51 -0.02 0.54
C 0.34 -0.45 1.98
C -0.45 0.14 -0.56
N -1.76 -0.17 -0.23
N -0.05 0.59 -1.69
C -1.06 0.72 -2.72
H 2.19 0.53 2.78
H 2.44 -1.16 2.32
H 2.59 0.45 -0.07
H -0.25 0.22 2.60
H 0.01 -1.48 2.14
H -1.89 -0.76 0.57
H -2.39 -0.35 -0.99
H -1.52 -0.24 -2.98
H -1.86 1.41 -2.42
H -0.60 1.12 -3.62

Bond lengths, start to saddle to product (Å; atoms in order): C1-C4 2.99, 2.13, 1.56